Isomers, calculated energies in kcal/mol (gas phase, electronic energies; best shapes found; from a machine-learned potential, ±0.5 kcal/mol)

isomer,energy
FC[C@@H]1CS[C@H]1F,0.0
FCC(=CS)CF,4.6
FCC(C=S)CF,5.0
FC/C=C\SCF,7.8
FC[C@@H]1[C@@H](F)[C@@H]1S,14.2
FC[C@@H]1C[C@H]1SF,20.9